Calculated relative energies of isomers, kcal/mol (gas phase, electronic energies; best shapes found; ±0.6 kcal/mol)

CC(CO)CC(=O)F < CC(C)(CO)C(=O)F < C=C(C)C(O)(F)CO < C[C@]1(CO)C[C@]1(O)F
0.0, 0.3, 17.4, 30.6